Easiest reactions found, calculated (gas phase, no zero-point energy; reactants and products apart; machine-learned potential, ±0.6 kcal/mol)

From C=COC.Nc1ccc(CC(=O)F)cc1
- CO[C@@H]1C[C@H]2C=C(N)[C@@H]1C=C2CC(=O)F: barrier 39 kcal/mol; reaction energy 2 kcal/mol  ([4+2] cycloaddition)


From Br.O=C(F)CC1CCC1
- F.O=C(Br)CC1CCC1: barrier 24 kcal/mol; reaction energy 2 kcal/mol
- OC(F)(Br)CC1CCC1: barrier 31 kcal/mol; reaction energy 0 kcal/mol  (addition)
- CC1CCC1.O=C(F)Br: barrier 71 kcal/mol; reaction energy 12 kcal/mol


From N#CCCC(=O)F.c1ccoc1
- O=C(F)CCC1=N[C@@H]2C=C[C@H]1O2: barrier 33 kcal/mol; reaction energy 13 kcal/mol  ([4+2] cycloaddition)
- N#CC/C=C(\F)OC1CC=CO1: barrier 49 kcal/mol; reaction energy 20 kcal/mol  (addition)
- O=C(F)CC=C=NC1C=COC1: barrier 51 kcal/mol; reaction energy 24 kcal/mol  (addition)
- O=C(F)CC=C=NC1CC=CO1: barrier 52 kcal/mol; reaction energy 21 kcal/mol  (addition)
- N#C[C@@H](CC(=O)F)[C@@H]1C=CCO1: barrier 56 kcal/mol; reaction energy -5 kcal/mol  (addition)
- N=C(CCC(=O)F)C1C=C=CO1: barrier 93 kcal/mol; reaction energy 62 kcal/mol  (addition)


From CC[C@@]1(C)[C@H](N)N1C
- C=NC(C)(CC)CN: barrier 52 kcal/mol; reaction energy -11 kcal/mol
- CCC(C)(C=N)NC: barrier 55 kcal/mol; reaction energy -11 kcal/mol
- C/C=C(/C)C(N)NC: barrier 69 kcal/mol; reaction energy -9 kcal/mol


From CN(C)CC(=O)F.CS
- CSC(=O)CN(C)C.F: barrier 34 kcal/mol; reaction energy -6 kcal/mol
- CSC(O)(F)CN(C)C: barrier 40 kcal/mol; reaction energy -4 kcal/mol  (addition)
- CF.CN(C)CC(=O)S: barrier 82 kcal/mol; reaction energy 9 kcal/mol


From CC(=O)F.CCO
- CCOC(C)=O.F: barrier 27 kcal/mol; reaction energy -10 kcal/mol
- CCOC(C)(O)F: barrier 35 kcal/mol; reaction energy -8 kcal/mol  (addition)
- CC(=O)CCO.F: barrier 68 kcal/mol; reaction energy 1 kcal/mol


From BC.CCC(=O)F
- CBF.CCC=O: barrier 11 kcal/mol; reaction energy -35 kcal/mol
- BF.CCC(C)=O: barrier 26 kcal/mol; reaction energy -29 kcal/mol
- CC/C(C)=[O+]/[BH2-]F: barrier 28 kcal/mol; reaction energy -42 kcal/mol
- BCCC(=O)F.C: barrier 33 kcal/mol; reaction energy 0 kcal/mol


From Cl.O=C(F)CCc1ccccc1
- F.O=C(Cl)CCc1ccccc1: barrier 26 kcal/mol; reaction energy 3 kcal/mol
- OC(F)(Cl)CCc1ccccc1: barrier 34 kcal/mol; reaction energy 0 kcal/mol  (addition)
- ClCCc1ccccc1.O[C]F: barrier 97 kcal/mol; reaction energy 57 kcal/mol